Computed reactant, transition state and product (gas phase, electronic energies; ±0.6 kcal/mol)

CSCC#[NH+] → C=[S+]C[C]N ([1,5] hydrogen shift)

11
reactant, positions in Å
C 0.457 1.041 0.461
C -0.519 0.472 1.370
N -1.259 -0.037 2.076
S 1.453 -0.302 -0.237
C 0.310 -0.917 -1.488
H -0.063 1.628 -0.296
H 1.108 1.696 1.041
H -1.897 -0.490 2.708
H -0.564 -1.389 -1.047
H 0.027 -0.122 -2.173
H 0.874 -1.670 -2.034

11
transition state, 42.6 kcal/mol above the reactant
C 0.671 1.202 0.490
C -0.427 0.619 1.286
N -1.052 -0.415 1.005
S 1.486 -0.154 -0.425
C 0.215 -0.914 -1.206
H 0.242 1.965 -0.161
H 1.446 1.646 1.111
H -1.877 -0.761 1.484
H -0.685 -1.000 0.085
H -0.508 -0.345 -1.781
H 0.416 -1.935 -1.507

11
product, 42.2 kcal/mol relative to the reactant
C 0.648 1.178 0.485
C -0.457 0.644 1.307
N -1.067 -0.432 1.052
S 1.489 -0.180 -0.420
C 0.305 -0.880 -1.325
H 0.234 1.927 -0.191
H 1.426 1.633 1.093
H -1.885 -0.725 1.573
H -0.764 -1.057 0.246
H -0.493 -0.307 -1.782
H 0.490 -1.893 -1.658

Changing bonds at start, saddle and product (Å; atoms numbered as listed): C5–H9 1.09, 1.58, 1.91; N3–H9 3.47, 1.15, 1.06


CC(N)SC(C)(C)O → CC(C)=O.CC([NH3+])[S-] (loss of acetone)

21
reactant, positions in Å
C 1.997 -1.090 0.368
C 1.711 0.157 -0.449
N 1.293 -0.213 -1.808
S 0.481 1.286 0.260
C -1.090 0.273 0.321
C -2.187 1.170 -0.232
C -1.375 -0.119 1.758
O -0.994 -0.913 -0.422
H 2.341 -0.813 1.362
H 2.785 -1.672 -0.117
H 1.109 -1.709 0.455
H 2.605 0.788 -0.450
H 1.252 0.615 -2.388
H 1.961 -0.854 -2.219
H -3.139 0.645 -0.153
H -1.993 1.397 -1.278
H -2.251 2.106 0.323
H -1.469 0.767 2.383
H -2.309 -0.682 1.794
H -0.572 -0.740 2.147
H -0.413 -0.758 -1.190

21
transition state, 21.2 kcal/mol above the reactant
C 2.061 -0.956 0.498
C 1.780 0.286 -0.326
N 1.167 -0.155 -1.644
S 0.637 1.463 0.391
C -1.301 0.007 0.231
C -2.203 1.064 -0.356
C -1.499 -0.266 1.700
O -0.943 -0.960 -0.504
H 2.498 -0.649 1.443
H 2.766 -1.622 -0.009
H 1.138 -1.498 0.692
H 2.714 0.791 -0.574
H 1.027 0.669 -2.220
H 1.727 -0.843 -2.139
H -3.215 0.644 -0.380
H -1.904 1.303 -1.371
H -2.212 1.971 0.244
H -1.555 0.652 2.278
H -2.442 -0.812 1.803
H -0.696 -0.887 2.083
H 0.199 -0.560 -1.373

21
product, 17.4 kcal/mol relative to the reactant
C 2.243 -0.517 0.706
C 1.964 0.708 -0.145
N 1.404 0.205 -1.487
S 0.780 1.866 0.493
C -1.660 -0.530 0.029
C -2.465 0.591 -0.552
C -1.799 -0.779 1.498
O -0.889 -1.191 -0.654
H 2.676 -0.188 1.646
H 2.945 -1.204 0.222
H 1.316 -1.044 0.921
H 2.902 1.194 -0.420
H 1.152 1.038 -2.014
H 2.049 -0.381 -2.016
H -3.511 0.504 -0.259
H -2.374 0.605 -1.633
H -2.064 1.520 -0.143
H -1.280 0.042 1.999
H -2.843 -0.763 1.805
H -1.333 -1.720 1.769
H 0.532 -0.314 -1.299

Changing bonds at start, saddle and product (Å; atoms numbered as listed): S4–C5 1.87, 2.43, 3.45; O8–H21 0.97, 1.49, 1.79; N3–H21 1.90, 1.08, 1.03


C=C=C1CC(F)(CN)NC1=C → C=C=C1CC(CN)=NC1=C.F (loss of hydrogen fluoride)

22
reactant, positions in Å
C -3.582 1.192 0.296
C -2.374 0.742 0.090
C -1.168 0.282 -0.122
C 0.114 0.804 0.489
C 1.087 -0.347 0.259
F 0.986 -1.214 1.376
C 2.556 0.012 0.136
N 3.153 0.618 1.311
N 0.582 -0.983 -0.903
C -0.816 -0.863 -0.990
C -1.632 -1.620 -1.727
H -4.001 1.974 -0.325
H -4.198 0.796 1.094
H 0.463 1.689 -0.044
H 0.021 1.036 1.546
H 3.103 -0.904 -0.098
H 2.669 0.683 -0.714
H 2.728 1.514 1.506
H 2.993 0.031 2.119
H 0.993 -1.864 -1.159
H -1.260 -2.448 -2.313
H -2.688 -1.405 -1.744

22
transition state, 38.3 kcal/mol above the reactant
C -3.610 1.409 0.033
C -2.404 0.921 -0.076
C -1.204 0.412 -0.182
C 0.090 1.017 0.325
C 1.113 0.034 -0.140
F 1.518 -1.879 1.211
C 2.591 0.202 0.009
N 3.036 0.260 1.383
N 0.548 -0.943 -0.777
C -0.866 -0.879 -0.809
C -1.639 -1.842 -1.306
H -4.023 2.057 -0.729
H -4.224 1.179 0.894
H 0.289 2.019 -0.055
H 0.131 1.048 1.415
H 3.080 -0.633 -0.487
H 2.860 1.123 -0.518
H 2.702 1.097 1.845
H 2.611 -0.570 1.813
H 1.055 -1.829 -0.765
H -1.211 -2.743 -1.720
H -2.711 -1.736 -1.280

22
product, 0.8 kcal/mol relative to the reactant
C -3.639 1.557 0.004
C -2.429 1.072 -0.073
C -1.225 0.565 -0.153
C 0.079 1.244 0.205
C 1.064 0.136 -0.067
F 2.021 -3.078 -0.867
C 2.532 0.254 0.209
N 2.863 0.164 1.630
N 0.535 -0.949 -0.509
C -0.872 -0.800 -0.608
C -1.668 -1.781 -1.044
H -4.086 2.080 -0.831
H -4.226 1.448 0.906
H 0.293 2.111 -0.423
H 0.116 1.574 1.244
H 3.055 -0.542 -0.319
H 2.898 1.209 -0.169
H 2.391 0.881 2.164
H 2.574 -0.731 1.998
H 1.440 -2.331 -0.776
H -1.250 -2.731 -1.339
H -2.735 -1.630 -1.104

Bond lengths, start to saddle to product (Å; atoms in order): C5–F6 1.42, 2.38, 3.45; N9–H20 1.01, 1.02, 1.67; F6–H20 2.62, 2.03, 0.95